Loss of formaldehyde, calculated barrier and reaction energy (electronic energies, gas phase; products apart; closed-shell steps only)

(barrier, reaction energy; kcal/mol)
CP(C)(=O)[C@@H]1C[C@@H](C=O)CO1 | C=O.CP(C)(=O)C1CC=CO1 | 69.1 ± 0.8 | +28.2 ± 0.8
COCCCBr | C=O.CCCBr | 90.3 ± 2.1 | +9.5 ± 0.4
CCC(Br)CO | C=O.CCCBr | 97.4 ± 0.4 | +21.8 ± 0.4
COCCCCBr | C=O.CCCCBr | 89.6 ± 2.1 | +9.5 ± 0.5